Isomers, calculated energies in eV (electronic energies, gas phase; best shapes found; from a machine-learned potential, ±0.03 eV)

isomer,energy
C=C1CCC(CF)C1,0.00
C#CCC(F)CCC,1.12
C#CCC(CC)CF,1.24

isomer,energy
O=C=C=C1OCCC=CC1=S,0.00
C=C1COC(=C=C=O)C(=S)C1,0.11
O=C=C=C1OC[C@@H]2C[C@@H]2C1=S,0.16
O=C=C1SC2=C3C[C@H]3CO[C@@H]12,1.35
CC1COC(=C=C=O)C2=C1S2,1.71

isomer,energy
CCCC(S)C(F)(F)CC,0.00
CCC(CS)C(F)(F)CC,0.01
CCC[CH-][SH+]C(F)(F)CC,2.75

isomer,energy
CCSC(C=O)/C=N\C,0.00
CCSC1(/C=N/C)CO1,0.72
CCSC1=CN(C)OC1,1.28